Easiest reactions found, calculated (electronic energies, gas phase; reactants and products apart; from a machine-learned potential, ±0.8 kcal/mol)

Reactions of C=C1CN=C1/C(Br)=N/OC
→ C=C=C(N=C)/C(Br)=N/OC: activation energy 42.4 kcal/mol, ΔE +14.2 kcal/mol
→ CO/N=C(\Br)C1=NC=C1C: activation energy 90.6 kcal/mol, ΔE +27.9 kcal/mol

* * *

Reactions of C=C(N)BOC.C=N/C=C1/CO1
→ CO[BH-]1C(=[NH2+])CCN=CC12CO2: activation energy 9.4 kcal/mol, ΔE -28.8 kcal/mol

* * *

Reactions of CNC(=C=C(C)C)N(O)OC
→ C=O.CN/C(C=C(C)C)=N\O: activation energy 27.4 kcal/mol, ΔE -41.0 kcal/mol
→ C=O.CN/C(C=C(C)C)=N/O: activation energy 27.8 kcal/mol, ΔE -43.8 kcal/mol
→ CNC(=C=C(C)C)N=O.CO: activation energy 48.1 kcal/mol, ΔE -10.1 kcal/mol